Loss of nitrogen, calculated (electronic energies, gas phase; products apart; closed-shell steps only; ±0.6 kcal/mol)

reaction energy in kcal/mol
- CC(/C=C1/NO1)N=N → C/C=C/C1NO1.N#N: -62
- CC(/C=C1/NO1)N=N → C/C=C\C1NO1.N#N: -60
- COC1(C)CN=NO1 → CCC(=O)OC.N#N: -77
- N=NC#CC(=O)CCN=N → CCC(=O)C#CN=N.N#N: -55